[1,3] hydrogen shift, calculated barrier and reaction energy (gas phase, no zero-point energy; closed-shell steps only; machine-learned potential)

barrier, reaction energy in kJ/mol
NC(=O)C(CBr)CC=O | NC(=O)C(/C=C/O)CBr | 303 ± 3 | 44 ± 3
CCC(=C=CN=O)CNS | CCC(=C=C=NO)CNS | 255 ± 3 | -2 ± 3
CN(C)CC(C=O)CC=O | CN(C)C/C(=C\O)CC=O | 192 ± 3 | 7 ± 3
CON1C(=O)[C@H](N)[C@@H](C)[C@@H]1C | CON1C(O)=C(N)[C@@H](C)[C@@H]1C | 348 ± 3 | 83 ± 3
C=C(C)C(CC=O)C[Si](C)(C)C | C=C(C)C(/C=C/O)C[Si](C)(C)C | 290 ± 4 | 31 ± 4
CC(CC=O)S(C)=O | C[C-](CC=O)[S+](C)O | 226 ± 2 | 117 ± 2
CC#CC(CC=O)CC=O | CC#CC(/C=C\O)CC=O | 309 ± 2 | 20 ± 2
COC(=O)C(O)C(=N)N | COC(=O)C(O)=C(N)N | 250 ± 3 | -5 ± 3
CC(=O)C(C)CC=O | CC(=O)C(C)/C=C/O | 304 ± 2 | 42 ± 1
CC(C)(C)CC(CC=O)C(N)=O | CC(C)(C)C/C(CC=O)=C(/[NH3+])[O-] | 339 ± 4 | 167 ± 4
C[C@H](F)[C@H](C)N=N | C/C(=N/N)C(C)F | 282 ± 2 | -20 ± 2
N=CC(SC1=CC1)C(=O)S | N=CC(SC1=CC1)C(O)=S | 143 ± 3 | 10 ± 3
CC(=O)NC(C)CC=O | C/C(O)=N\C(C)CC=O | 199 ± 3 | 53 ± 3
CC1=NCSC1C | C=C1NCSC1C | 302 ± 2 | 50 ± 2
C=C(O)N/C=N/N | CC(=O)N/C=N/N | 216 ± 2 | -74 ± 2